Isomers by computed energy, eV (gas phase, electronic energies; best shapes found; machine-learned potential, ±0.03 eV)

| isomer | energy |
|---|---|
| CC1([SiH3])CC=CC1=O | 0.00 |
| C=C1[SiH2]C(C)CC1=O | 0.05 |
| C=CCCC([SiH3])=C=O | 0.94 |
| C=CCC(=O)C(=C)[SiH3] | 0.99 |

| isomer | energy |
|---|---|
| CS(=O)(=O)CC(=[NH2+])CCl | 0.00 |
| CS(=O)(O)=CC(=[NH2+])CCl | 0.46 |
| C=S(=O)(O)CC(=[NH2+])CCl | 1.80 |
| C=S1(=O)CC([NH3+])(CCl)O1 | 2.38 |